Isomers by computed energy, kcal/mol (gas phase, no zero-point energy; best shapes found; machine-learned potential, ±0.6 kcal/mol)

isomer,energy
C=[PH](N)O[SiH2]OC,0.0
COCP(N)O[SiH3],23.1
COP(N)CO[SiH3],28.0

isomer,energy
O=C1OCCC1CCCl,0.0
OC1=C(CCCl)CCO1,23.0
O=C=C(CCO)CCCl,33.0